Computed reactions, easiest found (electronic energies, gas phase; products apart; closed-shell steps only)

reaction, reaction energy, barrier (kJ/mol)
CC(C)(C#N)N=O -> C=C(C)C#N.N=O | 104 ± 2 | 191 ± 2
CC(C)(C#N)N=O -> C/C(C#N)=[N+](\C)[O-] | -6 ± 2 | 247 ± 2
CC(C)(C#N)N=O -> CC(C#N)CN=O | 3 ± 2 | 320 ± 9
CC(C)(C#N)N=O -> C=C(C)C(=N)N=O | 58 ± 2 | 414 ± 2
CSN[C@]1(N)C[C@@H]1C -> CS/N=C1/CC1C.N | 92 ± 2 | 241 ± 2
CSN[C@]1(N)C[C@@H]1C -> CC1CC1=N.CSN | 123 ± 2 | 284 ± 2